Isomers, calculated energies in kcal/mol (gas phase, no zero-point energy; best shapes found; machine-learned potential, ±0.6 kcal/mol)

CCC(O)(C(N)=S)C(C)C < CCC(O)(C(=N)S)C(C)C < CC[C@@]1(C(C)C)O[C@]1(N)S
0.0, 13.3, 29.1

C=C1C(=O)C(C)N=C1C < C=C1OC=C(C)N=C1C < C=C1C(C)=NC1(C)C=O < C=C/C(C)=N\C(C)=C=O < C=C=C(C)/N=C(/C)C=O < C#C/C(C)=N\C(C)C=O
0.0, 14.4, 29.9, 32.0, 42.6, 42.8

C/C=C1\C=CCC1CC < C=CC1=CCCC1CC < CC[C@@H]1CC[C@@H]2CC=C12 < C/C=C1/[C@@H](CC)[C@@H]2C[C@H]12
0.0, 1.3, 23.7, 32.4

C=NC1CCC(=O)N1 < NC1=NC(C=O)CC1 < NC1=NC=C(O)CC1 < NC1CCC(=O)C=N1 < O[C@@]12C=N[C@@H](CC1)N2 < NC1CC=C(O)C=N1 < N=CCCC(=O)C=N < CCC(=O)/C=N\C=N
0.0, 2.0, 6.1, 9.2, 15.8, 18.2, 22.0, 26.6